Computed reactant, transition state and product (gas phase, electronic energies; machine-learned potential, ±0.03 eV)

C=C1[C@H](S)[C@@]1(S)ON → NC/C(=C\S)C(=O)S

15
reactant, positions in Å
C -0.0 1.5 -1.4
C 0.2 0.4 -0.8
C 0.8 -1.0 -0.8
S 0.4 -2.3 -1.9
C -0.1 -0.5 0.4
S -1.7 -1.3 0.6
O 0.7 -0.3 1.5
N 0.1 0.8 2.2
H 0.4 1.7 -2.4
H -0.7 2.3 -0.9
H 1.9 -1.0 -0.5
H -0.8 -1.8 -2.2
H -2.3 -0.1 0.8
H -0.2 0.5 3.1
H 0.8 1.5 2.4

15
transition state, 1.35 eV above the reactant
C -0.3 1.4 -1.2
C 0.1 0.2 -0.6
C 0.9 -0.9 -1.1
S 0.3 -2.1 -2.2
C -0.2 -0.5 0.6
S -1.7 -1.4 0.8
O 0.6 -0.4 1.6
N 0.3 1.2 2.5
H 0.1 1.7 -2.1
H -0.9 2.1 -0.6
H 1.9 -1.0 -0.6
H -0.7 -1.4 -2.6
H -2.4 -0.6 -0.1
H 0.1 0.8 3.4
H 1.4 1.4 2.6

15
product, -3.26 eV relative to the reactant
C -0.7 0.6 -0.5
C 0.2 -0.4 0.0
C 1.2 -1.1 -0.7
S 1.7 -1.0 -2.3
C 0.2 -0.8 1.5
S -1.3 -0.6 2.4
O 1.1 -1.3 2.1
N -0.6 1.9 0.1
H -0.5 0.7 -1.6
H -1.8 0.3 -0.4
H 1.8 -1.7 -0.1
H 0.7 -0.1 -2.7
H -2.1 -0.2 1.4
H -0.8 1.8 1.1
H 0.3 2.3 0.0

Bond lengths, start to saddle to product (Å; atoms in order): C3-C5 1.53, 2.03, 2.37; O7-N8 1.44, 1.89, 4.15; C1-N8 3.68, 3.71, 1.46


NN1C=C=C(S)N(N)C1(F)Cl → NN1C=CC(=S)N(N)C1(F)Cl ([1,3] hydrogen shift)

17
reactant, positions in Å
N 0.5 2.7 -0.2
N -0.1 1.4 -0.1
C -1.2 1.2 0.7
C -1.4 -0.0 1.2
C -0.8 -1.1 0.7
S -0.6 -2.7 1.4
N -0.1 -0.9 -0.5
N 0.5 -2.0 -1.2
C 0.6 0.3 -0.6
F 1.0 0.5 -1.9
Cl 2.3 0.1 0.3
H 1.4 2.7 0.3
H 0.7 2.8 -1.2
H -1.8 2.1 0.8
H -1.4 -2.3 2.5
H -0.2 -2.6 -1.6
H 1.1 -2.5 -0.5

17
transition state, 0.38 eV above the reactant
N 0.2 2.6 -0.4
N -0.2 1.3 -0.1
C -1.0 1.0 0.9
C -1.3 -0.2 1.4
C -0.7 -1.2 0.6
S -1.2 -2.8 1.1
N 0.2 -1.0 -0.4
N 1.0 -2.0 -1.0
C 0.7 0.3 -0.6
F 1.0 0.5 -1.9
Cl 2.4 0.5 0.2
H 1.1 2.8 -0.0
H 0.2 2.8 -1.4
H -1.5 2.0 1.3
H -1.9 -1.7 1.9
H 0.3 -2.6 -1.6
H 1.3 -2.6 -0.2

17
product, -2.59 eV relative to the reactant
N 0.2 2.6 -0.4
N -0.2 1.2 -0.2
C -1.0 1.0 0.9
C -1.2 -0.3 1.4
C -0.6 -1.4 0.7
S -0.9 -3.0 1.1
N 0.1 -1.1 -0.4
N 0.9 -2.0 -1.1
C 0.7 0.2 -0.6
F 1.0 0.4 -1.9
Cl 2.3 0.4 0.3
H 1.1 2.7 0.0
H 0.2 2.7 -1.3
H -1.5 1.9 1.4
H -1.9 -0.5 2.2
H 0.4 -2.5 -1.8
H 1.1 -2.8 -0.4

Changing bonds at start, saddle and product (Å; atoms numbered as listed): S6-H15 1.34, 1.51, 2.89; C4-H15 2.60, 1.70, 1.08


COC(N)(Cl)CN(C)C → COC(=N)CN(C)C.Cl (loss of hydrogen chloride)

22
reactant, positions in Å
C 0.2 2.8 0.8
O -0.2 1.5 0.3
C 0.5 0.5 0.9
N 0.5 0.5 2.3
Cl 2.3 0.5 0.2
C -0.1 -0.8 0.4
N -0.2 -0.9 -1.0
C -1.5 -0.6 -1.5
C 0.3 -2.2 -1.6
H 1.3 3.0 0.7
H -0.1 3.0 1.8
H -0.3 3.5 0.2
H 1.1 1.3 2.6
H 1.0 -0.3 2.7
H 0.5 -1.6 0.8
H -1.1 -0.9 0.9
H -2.3 -1.3 -1.2
H -1.5 -0.5 -2.6
H -1.9 0.4 -1.1
H 0.2 -2.1 -2.6
H -0.4 -3.0 -1.2
H 1.3 -2.3 -1.2

22
transition state, 0.57 eV above the reactant
C 0.5 2.8 0.7
O -0.2 1.6 0.3
C 0.1 0.5 1.0
N 0.6 0.6 2.2
Cl 2.8 -0.4 0.7
C -0.3 -0.8 0.5
N -0.5 -0.8 -1.0
C -1.8 -0.7 -1.4
C 0.3 -1.9 -1.6
H 1.6 2.6 0.7
H 0.1 3.2 1.6
H 0.3 3.5 -0.1
H 1.0 1.4 2.5
H 1.2 -0.2 2.4
H 0.4 -1.5 0.8
H -1.3 -1.0 1.0
H -2.4 -1.6 -1.1
H -1.9 -0.6 -2.5
H -2.3 0.2 -1.0
H 0.2 -1.7 -2.7
H -0.2 -2.8 -1.4
H 1.3 -1.8 -1.3

22
product, -0.05 eV relative to the reactant
C -0.5 2.9 1.1
O -0.8 1.5 0.6
C 0.1 0.6 0.9
N 1.2 0.7 1.6
Cl 3.1 -1.6 2.0
C -0.2 -0.7 0.4
N -0.1 -0.7 -1.1
C -1.3 -0.3 -1.7
C 0.3 -2.1 -1.6
H 0.5 3.2 0.7
H -0.5 2.9 2.2
H -1.3 3.5 0.7
H 1.3 1.7 2.0
H 2.3 -0.6 1.9
H 0.5 -1.5 0.8
H -1.2 -1.0 0.7
H -2.2 -1.0 -1.5
H -1.2 -0.3 -2.8
H -1.6 0.7 -1.4
H 0.4 -2.0 -2.6
H -0.5 -2.8 -1.3
H 1.2 -2.4 -1.1

Changing bonds at start, saddle and product (Å; atoms numbered as listed): C3-Cl5 1.88, 2.91, 3.83; N4-H14 1.01, 1.02, 1.72; Cl5-H14 2.89, 2.37, 1.33